Computed reactions, easiest found (gas phase, no zero-point energy; products apart)

product, barrier, reaction energy (kcal/mol)

Start: O=C/N=C1\NCCO1
O/C=N\C1=NCCO1	7.9 ± 0.6	4.8 ± 0.6
C/C=[NH+]\C([O-])=N/C=O	78.5 ± 0.6	15.8 ± 0.6
O/C=N\[C@@]12N[C@@H]1CO2	83.0 ± 0.6	55.3 ± 0.6
N=C1N=COCCO1	94.8 ± 0.6	24.7 ± 0.6

---

Start: C/N=C(/O)C1CO1
CNC(=O)C1CO1	31.7 ± 0.5	-18.1 ± 0.5
CN1C(=O)C1CO	46.3 ± 0.5	4.3 ± 0.5
C=N/C(O)=C/CO	70.8 ± 2.1	-9.7 ± 0.5
C=N/C(O)=C/OC	79.4 ± 0.6	0.8 ± 0.5

---

Start: C[C@@H](F)O/C(=C(/O)F)[C@@H](C)[SiH3]
C/C=C(\OC(C)F)C(=O)F.[SiH4]	49.3 ± 0.8	0.7 ± 0.8
C[C@@H](F)OC(=C=O)[C@@H](C)[SiH3].F	51.5 ± 0.8	14.1 ± 0.8
C.CC(F)O/C(=C\[SiH3])C(=O)F	59.5 ± 0.8	-7.0 ± 0.8

---

Start: CN(C(=O)O)C(N)C=O
CN=C(O)O.N=CC=O	39.7 ± 0.6	37.2 ± 0.6
CN1C(=O)O[C@@H](O)[C@H]1N	44.2 ± 0.6	-7.4 ± 0.6
CN1C(N)=COC1(O)O	45.1 ± 0.6	22.1 ± 0.6
C=NC(=O)O.N/C=C/O	60.7 ± 0.6	39.2 ± 0.6
CN1C(C=O)NC1(O)O	73.3 ± 0.6	31.9 ± 0.6
CN(C(=O)O)/C(N)=C\O	73.8 ± 0.6	4.8 ± 0.6
CN=C(O)O.NC=C=O	74.7 ± 0.6	44.9 ± 0.6